Calculated reactions, lowest barriers found (gas phase, no zero-point energy; products apart; closed-shell steps only)

Reactions of CS(=O)C(C=O)/C=C/c1cccs1
- C=S=O.O=C/C=C/Cc1cccs1: activation energy 156 ± 4 kJ/mol, ΔE 64 ± 4 kJ/mol
- C[S+](O)C(/C=C/c1cccs1)=C/[O-]: activation energy 176 ± 4 kJ/mol, ΔE 46 ± 4 kJ/mol  ([1,3] hydrogen shift)
- CS(=O)/C(C=O)=C/Cc1cccs1: activation energy 306 ± 4 kJ/mol, ΔE 1 ± 4 kJ/mol  ([1,3] hydrogen shift)


Reactions of C1C[SiH2]C2(CCO2)CO1
- C=C1COCC[SiH2]1.C=O: activation energy 243 ± 9 kJ/mol, ΔE 37 ± 3 kJ/mol  (retro-[2+2] cycloaddition)
- OCCC1=[SiH]CCOC1: activation energy 248 ± 3 kJ/mol, ΔE 33 ± 3 kJ/mol
- C=C.O=C1COCC[SiH2]1: activation energy 283 ± 3 kJ/mol, ΔE 39 ± 3 kJ/mol  (retro-[2+2] cycloaddition)
- C=C[SiH2]C1(CO)CCO1: activation energy 299 ± 3 kJ/mol, ΔE 40 ± 3 kJ/mol
- [CH-]1C[OH+]C12COCC[SiH2]2: activation energy 370 ± 3 kJ/mol, ΔE 354 ± 3 kJ/mol  (hydrogen shift)
- OC/C=C1/COCC[SiH2]1: activation energy 383 ± 3 kJ/mol, ΔE -45 ± 3 kJ/mol